Substitution at oxygen, calculated reaction energy (gas phase, electronic energies; reactants and products apart; closed-shell steps only; machine-learned potential, ±0.02 eV)

(reaction energy; eV)
- C=[N+](C)[O-].CP(C)C1CN1 → C=NC.CP(C)C1C[NH+]1[O-]: 0.92
- C#[N+][O-].C1CN1 → C#N.[O-][NH+]1CC1: 0.11
- CS(=O)(=O)C1CN1.P → CS(=O)C1CN1.O=[PH3]: -0.05
- C1CN1.C=[O+][O-] → C=O.[O-][NH+]1CC1: -1.69
- C1CC1C1CN1.C=[O+][O-] → C=O.[O-][NH+]1CC1C1CC1: -1.68
- C1CN1.O=[N+]([O-])O → O=NO.[O-][NH+]1CC1: 1.16